Computed activation energies (electronic energies, gas phase; closed-shell steps only; ±0.6 kcal/mol)

From C/C(Br)=N/[C@](C)(F)[C@@H](O)F
1. Br.CC1=N[C@](C)(F)[C@H](F)O1; Ea = 38.1 kcal/mol  (loss of hydrogen bromide)
2. C/C(Br)=N/C(C)(F)C=O.F; Ea = 50.6 kcal/mol  (loss of hydrogen fluoride)
3. C/C(F)=N/C(C)Br.O=CF; Ea = 57.0 kcal/mol
From C/C(N)=C(\N)C(C)C
1. C.C/C=C(\N)C(C)=N; Ea = 64.9 kcal/mol  (loss of methane)
2. CC(C)C(=N)C(C)N; Ea = 66.5 kcal/mol  ([1,3] hydrogen shift)
3. CC(C)[C@H]1N[C@@]1(C)N; Ea = 70.2 kcal/mol
4. C=C([NH3+])[C-](N)C(C)C; Ea = 73.3 kcal/mol  ([1,3] hydrogen shift)
5. C/C(N)=C(\[NH3+])[C-](C)C; Ea = 76.3 kcal/mol  ([1,3] hydrogen shift)
6. CC(=N)C(N)C(C)C; Ea = 83.7 kcal/mol  ([1,3] hydrogen shift)
7. C.CC(C)C(N)=C=N; Ea = 103.5 kcal/mol  (loss of methane)
From C=NC1=NC=NNS1
1. C=NC(=S)/N=C\N=N; Ea = 27.7 kcal/mol  (ring opening)
2. C=NC1N=CN=NS1; Ea = 50.1 kcal/mol  ([1,5] hydrogen shift)
3. C1=NC2=NCN1NS2; Ea = 60.0 kcal/mol  (ring closure (ring of 6))
From C=NC(C)(N)/C=C/C#CCl
1. C#N.C/C(N)=C/CC#CCl; Ea = 40.4 kcal/mol  (loss of hydrogen cyanide)
2. C[C@]1(N)[C@H]2C=C=C(Cl)CN21; Ea = 53.0 kcal/mol
3. C=N[C@]1(N)C[C@@H]1C=C=CCl; Ea = 77.7 kcal/mol
4. C=N/C(C)=C\C=C=C(N)Cl; Ea = 83.8 kcal/mol  ([1,5] shift of a group)
5. C=CC#CCl.C=NC(C)=N; Ea = 87.2 kcal/mol